Calculated reaction path (gas phase, no zero-point energy; ±0.02 eV)

OP1[C@H]2C[C@H]2[C@]1(Cl)Br → O/P=C/C/C=C(\Cl)Br

Reactant (Å):
O -1.54 -0.98 -1.30
P -1.05 -1.12 0.26
C 0.74 -0.88 0.08
C 1.07 0.29 -0.81
C 0.71 0.57 0.61
C -0.78 0.68 0.82
Cl -1.60 1.98 -0.03
Br -1.18 0.76 2.72
H -2.42 -1.36 -1.41
H 1.49 -1.62 0.34
H 2.12 0.40 -1.04
H 0.38 0.56 -1.60
H 1.42 1.00 1.30

Transition state (Å), 1.53 eV above it:
O -1.75 -1.78 -0.97
P -0.89 -1.05 0.24
C 0.59 -0.80 -0.62
C 1.23 0.55 -0.60
C 0.70 0.82 0.76
C -0.69 0.99 0.85
Cl -1.49 2.03 -0.32
Br -1.42 1.16 2.60
H -2.49 -2.28 -0.59
H 1.11 -1.65 -1.04
H 2.32 0.50 -0.64
H 0.87 1.25 -1.36
H 1.26 0.53 1.64

Product (Å), at 0.10 eV:
O -1.04 -2.92 -1.09
P -0.86 -1.60 -0.13
C 0.37 -0.80 -0.91
C 0.92 0.52 -0.44
C 0.41 0.92 0.91
C -0.54 1.81 1.14
Cl -1.36 2.68 -0.11
Br -1.13 2.22 2.88
H -1.73 -3.49 -0.73
H 0.80 -1.22 -1.81
H 2.01 0.45 -0.39
H 0.69 1.30 -1.17
H 0.83 0.42 1.78

Bond lengths, start to saddle to product (Å; atoms in order): P2–C6 1.90, 2.15, 3.65; C3–C5 1.54, 2.13, 2.50


CC(=O)S.[NH4+] → CC(O)=S.[NH4+]

Reactant (Å):
C -0.61 1.03 -0.58
C -0.10 1.95 0.48
O -0.35 -0.18 -0.59
S -1.60 1.78 -1.79
H 0.99 1.88 0.52
H -0.38 2.98 0.30
H -0.50 1.64 1.44
H -1.83 0.65 -2.48
N 0.81 -2.30 0.43
H 1.82 -2.24 0.47
H 0.55 -3.00 -0.26
H 0.40 -1.36 0.14
H 0.45 -2.58 1.33

Transition state (Å), 0.86 eV above it:
C 0.19 0.93 0.54
C 0.35 2.22 1.24
O 0.82 -0.06 1.10
S -0.75 0.81 -0.84
H 1.41 2.41 1.39
H -0.10 3.04 0.68
H -0.11 2.14 2.22
H -0.60 -0.65 -1.09
N -0.55 -2.15 -1.50
H 0.36 -2.54 -1.72
H -1.08 -2.19 -2.37
H 0.70 -0.90 0.63
H -1.00 -2.80 -0.86

Product (Å), at 0.42 eV:
C 0.39 0.97 0.86
C 0.44 2.34 1.41
O 1.09 0.11 1.58
S -0.45 0.58 -0.50
H 1.48 2.63 1.54
H -0.07 3.05 0.77
H -0.02 2.34 2.40
H -0.59 -1.39 -1.35
N -0.85 -2.21 -1.97
H -0.00 -2.64 -2.33
H -1.41 -1.87 -2.75
H 1.02 -0.77 1.19
H -1.39 -2.89 -1.44

Bond lengths, start to saddle to product (Å; atoms in order): S4–H8 1.34, 1.48, 2.15; N9–H12 1.06, 2.78, 3.94; O3–H12 1.58, 0.97, 0.96; H8–N9 4.90, 1.56, 1.06


CS(=O)(=O)/C=C/CS(C)(=O)=O → C=S(=O)(O)C/C=C/S(C)(=O)=O ([1,3] hydrogen shift)

Reactant (Å):
C -0.89 0.80 0.18
C 0.06 -0.05 0.57
C 1.27 -0.35 -0.26
S -2.32 1.03 1.17
C -2.19 2.71 1.69
O -3.46 0.93 0.31
O -2.20 0.20 2.33
S 1.04 -1.92 -1.09
C 2.59 -2.16 -1.91
O 0.90 -2.93 -0.09
O 0.03 -1.74 -2.09
H -0.87 1.35 -0.75
H -0.07 -0.59 1.50
H 2.16 -0.45 0.36
H 1.43 0.40 -1.03
H -2.18 3.35 0.82
H -1.28 2.83 2.29
H -3.07 2.91 2.29
H 2.49 -3.11 -2.44
H 2.75 -1.35 -2.61
H 3.38 -2.22 -1.17

Transition state (Å), 2.73 eV above it:
C -0.83 0.81 0.14
C 0.09 -0.02 0.62
C 1.39 -0.27 -0.07
S -2.37 1.00 0.98
C -2.35 2.70 1.45
O -3.40 0.82 0.01
O -2.33 0.20 2.17
S 1.42 -1.92 -0.76
C 2.70 -2.29 -1.82
O 1.19 -2.86 0.29
O 0.39 -1.85 -1.88
H -0.73 1.35 -0.79
H -0.10 -0.55 1.54
H 2.23 -0.24 0.63
H 1.57 0.41 -0.90
H -2.27 3.32 0.56
H -1.53 2.87 2.14
H -3.31 2.87 1.94
H 1.29 -2.39 -2.48
H 3.06 -1.39 -2.31
H 3.46 -2.92 -1.39

Product (Å), at 1.94 eV:
C -0.81 0.87 0.07
C 0.08 -0.01 0.53
C 1.41 -0.22 -0.10
S -2.39 1.01 0.81
C -2.38 2.64 1.49
O -3.36 0.98 -0.25
O -2.47 0.07 1.89
S 1.64 -1.91 -0.71
C 2.93 -2.25 -1.59
O 1.41 -2.75 0.43
O 0.42 -1.81 -1.73
H -0.65 1.49 -0.81
H -0.17 -0.62 1.39
H 2.22 -0.12 0.62
H 1.59 0.44 -0.94
H -2.18 3.35 0.69
H -1.63 2.69 2.27
H -3.37 2.80 1.90
H 0.48 -2.59 -2.30
H 3.06 -1.71 -2.52
H 3.75 -2.70 -1.06

Bond lengths, start to saddle to product (Å; atoms in order): C9–H19 1.09, 1.56, 2.57; O11–H19 2.83, 1.21, 0.97